Loss of hydrogen fluoride, calculated (electronic energies, gas phase; products apart; closed-shell steps only; from a machine-learned potential, ±0.6 kcal/mol)

(reaction energy; kcal/mol)
CC(C)(F)CN(N)S>>CC(C)=CN(N)S.F  16.3
C/C(Cl)=C1\[C@H](Br)C[C@]1(C)F>>C=C1CC(Br)/C1=C(\C)Cl.F  14.5
C/C=C(/S)C(C)(O)F>>C/C=C(/S)C(C)=O.F  7.6
CC(C)(C)/C(CF)=C(/O)F>>C=C(C(=O)F)C(C)(C)C.F  -14.4
CN[C@H]1O[C@H](S)[C@]1(C)F>>CNC1=C(C)C(S)O1.F  16.9
C/C=C(/S)C(C)(O)F>>C=C/C(S)=C(\C)O.F  11.3
C#C[C@H](F)[C@@H](N)Br>>C#C/C=C(/N)Br.F  7.4
C[C@H](F)C#C[C@@H](C)NN>>C=CC#CC(C)NN.F  12.2
CC[SiH](F)CN>>CC[SiH]1CN1.F  62.8
CC(C)=C(F)/C(F)=C\F>>CC(C)=C(F)C#CF.F  35.3
CCCOC(C)F>>C=COCCC.F  20.6
COC(=O)CCC(C)(C)F>>COC(=O)CC=C(C)C.F  18.2